Easiest reactions found, calculated (electronic energies, gas phase; products apart; from a machine-learned potential, ±0.6 kcal/mol)

# COC1(C=O)CNB1SC#N

| product | barrier (kcal/mol) | reaction energy (kcal/mol) | kind |
|---|---|---|---|
| COC1=COB(SC#N)NC1 | 23.0 | -45.9 | [1,3] shift of a group |
| C=[NH+]/[B-](SC#N)=C(\C=O)OC | 30.1 | 15.4 | ring opening |
| C=NB(SC#N)/C(=C\O)OC | 56.9 | 6.0 |  |
| C=O.N#CSB1NC/C1=C\O | 61.3 | 14.6 | loss of formaldehyde |
| C/[O+]=C1/C2N[B-]12SC#N.C=O | 78.5 | 50.1 | loss of formaldehyde |

---

# C=COC(S)ONC

| product | barrier (kcal/mol) | reaction energy (kcal/mol) | kind |
|---|---|---|---|
| CC=O.CNOC=S | 35.0 | -4.8 | loss of acetaldehyde |
| C=COC=S.CNO | 39.0 | 9.3 |  |
| C=COC(O)S.C=N | 56.4 | -17.9 |  |

---

# OC1=C2CN2C=C1F

| product | barrier (kcal/mol) | reaction energy (kcal/mol) | kind |
|---|---|---|---|
| C=C1N=CC(F)=C1O | 6.2 | -43.4 | ring opening |
| O=C1C(F)=CN2CC12 | 45.0 | -31.9 | [1,3] hydrogen shift |
| [CH]n1cc(O)c(F)c1 | 59.7 | 2.5 |  |
| OC1=C(F)CN2C=C12 | 61.0 | 37.7 | [1,5] hydrogen shift |